Computed reactions, easiest found (gas phase, electronic energies; relative to separate molecules; products apart, ions in contact; closed-shell steps only)

reaction, barrier, reaction energy (kcal/mol)
CC(C)(N)C(=N)C/N=C/N >> CC(C)(N)C(=N)CNC=N  52 ± 1  1 ± 1
CC(C)(N)C(=N)C/N=C/N >> CC(C)(N)[C@@H]1C=N[C@H](N)N1  56 ± 1  -3 ± 1
CC=C=C(C)Cl.OCCC(=S)Cl >> C=C(Cl)/C(=C\C)SC(Cl)CCO  20 ± 1  -31 ± 1
CC=C=C(C)Cl.OCCC(=S)Cl >> C=C/C(=C(/C)Cl)C(S)(Cl)CCO  33 ± 1  -21 ± 1
CC=C=C(C)Cl.OCCC(=S)Cl >> C/C(Cl)=C(\Cl)C(C)C(=S)CCO  39 ± 2  -37 ± 1
CN1CC(=O)COC1=O >> CN1C(=O)OC[C@@H]2O[C@@H]21  64 ± 1  20 ± 1
CN1CC(=O)COC1=O >> CN1C=C(O)COC1=O  73 ± 1  9 ± 1
CN1CC(=O)COC1=O >> CN1CC(O)=COC1=O  73 ± 1  10 ± 1
CN1CC(=O)COC1=O >> COC1=NCC(=O)CO1  78 ± 1  19 ± 1
CN1CC(=O)COC1=O >> CN=C=O.O=C1COC1  97 ± 1  43 ± 1
C1[SiH2]P1.NSC=O >> NSC1CP[SiH2]O1  25 ± 1  -52 ± 1
C1[SiH2]P1.NSC=O >> NSC(O)P1C[SiH2]1  49 ± 1  -8 ± 1
C1[SiH2]P1.NSC=O >> C=O.[S-][NH2+]P1C[SiH2]1  57 ± 2  30 ± 1
N#CCC1COO1 >> C=O.N#CCC=O  25 ± 2  -52 ± 1
N#CCC1COO1 >> N#C/C=C\COO  59 ± 1  -6 ± 1
N#CCC1COO1 >> N#C/C=C/COO  59 ± 1  -6 ± 1
CC(=[OH+])OCO >> C=[O+]C(C)=O.O  21 ± 1  21 ± 1
C/N=C(/F)C#N.NC1OC=CO1 >> C=N[C@@](F)(C#N)[C@@H]1CO[C@H](N)O1  35 ± 1  -22 ± 1
C/N=C(/F)C#N.NC1OC=CO1 >> CN1C(F)=C=N[C@@H]2O[C@H](N)O[C@@H]21  56 ± 1  17 ± 1
CC#C[C@@H]1C[C@@H](C)CO1 >> CC=C=CCC(C)C=O  56 ± 1  -1 ± 1
CC#C[C@@H]1C[C@@H](C)CO1 >> C=C=C=CCC(C)CO  67 ± 1  18 ± 1
CC#C[C@@H]1C[C@@H](C)CO1 >> CC#C/C=C/C(C)CO  80 ± 1  6 ± 1
CC#C[C@@H]1C[C@@H](C)CO1 >> C=C(C)CC(O)C#CC  86 ± 1  8 ± 1
CC#C[C@@H]1C[C@@H](C)CO1 >> C#CC.CC1C=COC1  89 ± 1  23 ± 1
O=NC#CC(=O)C12CN1C2 >> C=NC(=C)C(=O)C#CN=O  37 ± 1  -24 ± 1
O=NC#CC(=O)C12CN1C2 >> [O-]N=C=C=C(O)C12C=[N+]1C2  69 ± 2  50 ± 2
O=NC#CC(=O)C12CN1C2 >> O=N[C]C1(C23CN2C3)[C]O1  80 ± 1  29 ± 1
CC(C)ON(C)CO >> C=NCO.CC(C)O  58 ± 1  -12 ± 1
CC(C)ON(C)CO >> C/N=C/O.CC(C)O  60 ± 1  -26 ± 1
CN[C@@]1(C)C[C@]1(C)N >> C/N=C(\C)C(C)(C)N  59 ± 2  -15 ± 1
CN[C@@]1(C)C[C@]1(C)N >> CNC(C)(C)C(C)=N  63 ± 2  -14 ± 1
CN[C@@]1(C)C[C@]1(C)N >> C=C1CC1(C)N.CN  75 ± 1  32 ± 1
CN[C@@]1(C)C[C@]1(C)N >> CN[C@@]1(C)[CH-][C@]1(C)[NH3+]  76 ± 1  71 ± 1
CN[C@@]1(C)C[C@]1(C)N >> C=C(N)C(C)(C)NC  76 ± 1  -9 ± 1
CN[C@@]1(C)C[C@]1(C)N >> CNC(C)CC(C)=N  82 ± 1  -12 ± 1
CN[C@@]1(C)C[C@]1(C)N >> C/N=C(\C)CC(C)N  88 ± 1  -15 ± 1
CC(=O)OC#CC(C)O >> Cc1oc(C(C)O)[c-][o+]1  29 ± 1  20 ± 1
CC(=O)OC#CC(C)O >> C=C=O.CC(O)C=C=O  43 ± 1  2 ± 1
CC(=O)OC#CC(C)O >> CC=C=C(O)OC(C)=O  54 ± 1  -14 ± 1
CC(=O)OC#CC(C)O >> C=CC#COC(C)=O.O  70 ± 1  12 ± 1
CC(=O)OC#CC(C)O >> C#COC(C)=O.CC=O  76 ± 1  15 ± 1
CC(=O)OC#CC(C)O >> C=C(O)OC#CC(C)O  78 ± 1  24 ± 1
CC(=O)OC#CC(C)O >> CC(=O)O/C=C1/OC1C  80 ± 1  -4 ± 1